Isomers by computed energy, kcal/mol (electronic energies, gas phase; best shapes found)

O=C1O[C@H]2C[C@]1(C=S)S2  0.0
[O-]C1=C(C=S)[S+]=CCO1  7.3 ± 2.1
[O-]C1=C(C=S)[S+]2CC2O1  12.8 ± 2.1
S=C/C([S-])=C1\OCC=[O+]1  52.8 ± 2.1
S=C/C(S)=C1/O[C]CO1  53.6 ± 2.1
S=CC1=C2OCC(O2)S1  59.0 ± 2.1

---

CN=C=C(C(C)=O)C(=O)F  0.0
CO/C(F)=C(\C#N)C(C)=O  10.2 ± 0.7
C=C(O)C(=C=NC)C(=O)F  14.2 ± 0.7
C/C(O)=C(\C(=O)F)C1=NC1  14.4 ± 0.7
C/N=C1\OC(C)=C1C(=O)F  16.4 ± 0.7
CC(=O)C(C(=O)F)C1=NC1  24.2 ± 0.7
CC(=O)/C(C1=NC1)=C(/O)F  33.8 ± 0.7
C/N=C/C(C(=O)F)=C1\CO1  34.8 ± 0.7

---

CCC(=O)C(Cl)CC  0.0
C/C=C/C(O)(Cl)CC  8.9 ± 0.6
CC/C(Cl)=C\C(C)O  14.8 ± 0.6
CC[C@H]1O[C@]1(Cl)CC  20.9 ± 0.6

---

CCC1=PNC=NC1  0.0
CCc1cncp1N  1.0 ± 0.6
CCC1=PN=CNC1  3.1 ± 0.6
CCC1=PNCN=C1  3.6 ± 0.6
CCC1=PC(N)N=C1  8.3 ± 0.6
CCC1=CNC2NP12  11.9 ± 0.6
CC/C(C=N)=P/C=N  30.9 ± 0.6

---

CC(=O)NC(C)(C)N=O  0.0
C/C(O)=N/C(C)(C)N=O  17.2 ± 0.6
C=C(O)NC(C)(C)N=O  26.3 ± 0.6

---

C[Si@H]1CCO[C@@]1(S)Br  0.0
C[SiH](CCO)C(=S)Br  3.0 ± 0.6
C=C[Si@H](C)[C@](O)(S)Br  7.7 ± 0.6